Reactions found by calculation (electronic energies, gas phase; relative to separate molecules; machine-learned potential)

CC(C1=[CH:1]C(=O)OC1=O)=[O:2].[CH:3]#[N:4]>>CC1=C2C(=O)OC(=O)[CH:1]2[N:4]=[CH:3][O:2]1
formed C1–N4, O2–C3
ΔE -13.4 ± 0.8 kcal/mol, Ea = 25.0 ± 0.8 kcal/mol

O=C1C=C(C([CH3:1])=[O:2])C(=O)O1.[CH:3]#[N:4]>>O=C1C=C(C(=[CH2:1])[O:2][CH:3]=[NH:4])C(=O)O1
broken C1–H5; formed O2–C3, H5–N4
ΔE -0.4 ± 0.8 kcal/mol, Ea = 40.9 ± 0.8 kcal/mol

CC(=O)C1=[CH:2]C(=O)OC1=[O:1].[CH:3]#[N:4]>>CC(=O)C1=C2OC(=O)[CH:2]1[N:4]=[CH:3][O:1]2
formed O1–C3, C2–N4
ΔE +60.0 ± 0.8 kcal/mol, Ea = 65.0 ± 0.8 kcal/mol

CC(=O)[C:2]1=CC(=[O:1])OC1=O.[CH:3]#[N:4]>>CC(=O)[C:2]12C=C(OC1=O)[O:1][CH:3]=[N:4]2
formed O1–C3, C2–N4
ΔE +64.3 ± 0.8 kcal/mol, Ea = 71.8 ± 0.8 kcal/mol

---

C1=C[CH2:3][CH:4]=C1.O=C1OC(=O)[CH:1]=C1C=[O:2]>>O=C1OC(=O)[CH:1]([CH:4]2C=CC=[CH:3]2)/C1=C\[OH:2]
broken C3–H5; formed C1–C4, O2–H5
ΔE -23.5 ± 0.6 kcal/mol, Ea = 14.7 ± 2.1 kcal/mol

C1=[CH:3]C[CH:4]=C1.O=CC1=CC(=O)O[C:2]1=[O:1]>>O=CC1=CC(=O)O[C@:2]12[O:1][C@H:3]1C=C[C@@H:4]2C1
formed O1–C3, C2–C4
ΔE -3.2 ± 0.6 kcal/mol, Ea = 23.3 ± 0.6 kcal/mol

C1=C[CH:3]=[CH:4]C1.O=C1OC(=O)[CH:1]=C1[CH:2]=O>>O=C1OC(=O)[C@@H:1]([C@H:3]2C=CC[CH2:4]2)C1=[C:2]=O
broken C2–H5; formed C1–C3, H5–C4
ΔE -26.2 ± 0.6 kcal/mol, Ea = 33.1 ± 0.6 kcal/mol

C1=C[CH:4]=[CH:3]C1.O=CC1=[CH:2]C(=O)OC1=[O:1]>>O=CC1=C2OC(=O)[C@H:2]1[C@@H:4]1C=CC[C@@H:3]1[O:1]2
formed O1–C3, C2–C4
ΔE +40.5 ± 0.6 kcal/mol, Ea = 50.3 ± 0.6 kcal/mol